[1,4] hydrogen shift, calculated (gas phase, no zero-point energy; closed-shell steps only; from a machine-learned potential)

(barrier; eV)
- [SiH3]C1CN=C(Cl)O1 → [SiH2-]C1C[NH+]=C(Cl)O1: 2.99 ± 0.02
- C[Si@H]1NC(=N)[C@]1(O)F → C[Si@H]1NC(=[NH2+])[C@]1([O-])F: 1.13 ± 0.03
- CCCC1=C(N=O)CN1F → CCCC1=[N+](F)[CH-]/C1=N\O: 2.39 ± 0.04
- COCC1CCC=C1SN → COCC1CCCC1=S=N: 2.17 ± 0.03
- O[C]C1=C(CO)C1 → O=C=C1CC1CO: 1.63 ± 0.02
- C=C(SC)C(O)CCN → [CH2-]/[S+]=C(\C)C(O)CCN: 2.42 ± 0.03